Calculated reactions, lowest barriers found (gas phase, electronic energies; relative to separate molecules; machine-learned potential)

# C=C/C=C\Cc1ccccc1.CN
- CC(/C=C\Cc1ccccc1)CN: ΔE -23 ± 1 kcal/mol, Ea = 51 ± 2 kcal/mol